Calculated reactions, lowest barriers found (gas phase, electronic energies; reactants and products apart; ±3 kJ/mol)

CC(=O)O.[SiH3]C1C=CCC1
→ CC(=O)O[C@H]1CCC[C@@H]1[SiH3]: barrier 131 kJ/mol, ΔE -60 kJ/mol
→ CC(=O)O.[SiH3]C1CC=CC1: barrier 182 kJ/mol, ΔE 3 kJ/mol
→ CC(O)(O)[C@H]1C=CC[C@@H]1[SiH3]: barrier 196 kJ/mol, ΔE -2 kJ/mol
→ CC(=O)O[C@H]1CC[C@@H]([SiH3])C1: barrier 206 kJ/mol, ΔE -62 kJ/mol
→ C=C(O)O[C@H]1CC[C@H]([SiH3])C1: barrier 216 kJ/mol, ΔE 48 kJ/mol


CC(=O)O.CSC1C=CCC1
→ CS[C@H]1CC[C@H](OC(C)=O)C1: barrier 156 kJ/mol, ΔE -61 kJ/mol
→ CS[C@H]1CC[C@@H](OC(C)=O)C1: barrier 159 kJ/mol, ΔE -58 kJ/mol
→ CS[C@H]1CC=C[C@@H]1C(C)(O)O: barrier 196 kJ/mol, ΔE -1 kJ/mol
→ CS[C@H]1CCC[C@H]1OC(C)=O: barrier 216 kJ/mol, ΔE -56 kJ/mol
→ C[C@]1(O)CS[C@H]2CC[C@H](C2)O1: barrier 340 kJ/mol, ΔE -15 kJ/mol